Calculated barriers (gas phase, no zero-point energy; closed-shell steps only; machine-learned potential)

CC([NH:1]C1CCC=C1[SiH3])=[O:2] → C/C(=[N:1]\C1CCC=C1[SiH3])[OH:2] ([1,3] hydrogen shift): broken N1–H3; formed O2–H3; activation energy 45 ± 1 kcal/mol

CC(=O)[NH:3][CH:1]1C[CH2:2]C=C1[SiH3] → CC(=O)[NH2:3].[SiH3]C1=[CH:1]C[CH:2]=C1 (fragmentation): broken C1–N3, C2–H4; formed N3–H4; activation energy 65 ± 1 kcal/mol

O=[C:2]([NH:1]C1CCC=C1[SiH3])[CH3:3] → O=[C:2]=[N:1]C1CCC=C1[SiH3].[CH4:3] (loss of methane): broken N1–H4, C2–C3; formed C3–H4; activation energy 86 ± 1 kcal/mol

CC(=O)[NH:3][CH:1]1C([SiH3])=CC[CH2:2]1 → CC(=O)/[N:3]=[CH:1]/C([SiH3])=C\C[CH3:2] (rearrangement): broken C1–C2, N3–H4; formed C2–H4; activation energy 93 ± 1 kcal/mol

C=C[CH:1](COC)[CH2:2][F:3] → C=C[C:1](COC)=[CH2:2].[FH:3] (loss of hydrogen fluoride): broken C1–H4, C2–F3; formed F3–H4; activation energy 62 ± 1 kcal/mol

C=CC(CF)[CH2:1][O:2][CH3:3] → C=CC(CF)[CH3:1].[O:2]=[CH2:3] (loss of formaldehyde): broken C1–O2, C3–H4; formed C1–H4; activation energy 91 ± 2 kcal/mol

COC[CH:3](CF)[CH:2]=[CH2:1] → COC[CH2:3]CF.[CH:1]#[CH:2] (loss of acetylene): broken C1–H4, C2–C3; formed C3–H4; activation energy 117 ± 2 kcal/mol

C1C[CH:1]=[C:2](C[NH2:3])C1 → C1C[CH2:1][C:2]2(C1)C[NH:3]2 (rearrangement): broken N3–H4; formed C1–H4, C2–N3; activation energy 81 ± 1 kcal/mol

C1=C([CH2:2][NH2:3])CC[CH2:1]1 → C1=[CH:1]CCC1=[CH2:2].[NH3:3] (loss of ammonia): broken C1–H4, C2–N3; formed N3–H4; activation energy 82 ± 1 kcal/mol

C[C@@H](S)C[C@H:1]1[CH2:2][O:3][PH:4]1 → CC(S)C[CH:1]=[CH2:2].[O:3]=[PH:4] (retro-[2+2] cycloaddition): broken C1–P4, C2–O3; activation energy 43 ± 1 kcal/mol